Easiest reactions found, calculated (gas phase, electronic energies; reactants and products apart; closed-shell steps only; from a machine-learned potential)

# CCC=C=N.ON=C=C1CC1
→ CCC(C#N)C(NO)=C1CC1: activation energy 15.6 ± 0.8 kcal/mol, ΔE -54.2 ± 0.8 kcal/mol  (addition)
→ C/C=C\C(=N)C1(/C=N\O)CC1: activation energy 31.3 ± 0.8 kcal/mol, ΔE -59.9 ± 0.8 kcal/mol  (addition)
# C=CNC(=O)C(=S)CCCN
→ NCCC/C([S-])=C1\[NH+]=CCO1: activation energy 49.1 ± 0.8 kcal/mol, ΔE 31.4 ± 0.8 kcal/mol  (ring closure (ring of 5))
→ CC1NC(=O)/C(=C/CCN)S1: activation energy 52.7 ± 0.8 kcal/mol, ΔE -17.0 ± 0.8 kcal/mol
→ NCCC/C(S)=C1/N=CCO1: activation energy 57.0 ± 2.2 kcal/mol, ΔE 11.9 ± 0.8 kcal/mol
→ C=CN=C=O.NCCCC=S: activation energy 86.6 ± 0.8 kcal/mol, ΔE 23.8 ± 0.8 kcal/mol
→ C=CNC(=O)C(=S)CC.C=N: activation energy 107.7 ± 0.8 kcal/mol, ΔE 21.4 ± 0.8 kcal/mol
# C[C@@H](BN)[C@@H](C)SS
→ CC(BN)C(C)[SH]=S: activation energy 45.7 ± 0.6 kcal/mol, ΔE 19.6 ± 0.6 kcal/mol  ([1,2] hydrogen shift)
→ CC(=S)C(C)BN.S: activation energy 72.1 ± 2.1 kcal/mol, ΔE 17.5 ± 0.6 kcal/mol  (loss of hydrogen sulfide)
→ C[C@@H](S)S[C@@H](C)BN: activation energy 84.7 ± 0.6 kcal/mol, ΔE 4.0 ± 0.6 kcal/mol
→ B=N.CCC(C)SS: activation energy 91.2 ± 0.6 kcal/mol, ΔE 32.4 ± 0.6 kcal/mol
# CCCN(Cl)C(=O)C(C)C
→ C=CC.CC(C)/C(O)=N\Cl: activation energy 56.7 ± 0.7 kcal/mol, ΔE 25.7 ± 0.7 kcal/mol  (loss of propene)
→ CC/C=N/C(=O)C(C)C.Cl: activation energy 61.9 ± 2.1 kcal/mol, ΔE -8.1 ± 0.7 kcal/mol  (loss of hydrogen chloride)
→ CC/C=N\C(=O)C(C)C.Cl: activation energy 62.5 ± 2.1 kcal/mol, ΔE -7.0 ± 0.7 kcal/mol  (loss of hydrogen chloride)
→ CCCN(Cl)C(O)=C(C)C: activation energy 73.0 ± 0.7 kcal/mol, ΔE 22.1 ± 0.7 kcal/mol  ([1,3] hydrogen shift)
→ C=CC.CC(C)C(=O)NCl: activation energy 77.9 ± 0.7 kcal/mol, ΔE 21.8 ± 0.7 kcal/mol  (loss of propene)
→ CC(C)C1(O)CCCN1Cl: activation energy 82.0 ± 0.7 kcal/mol, ΔE 5.1 ± 0.7 kcal/mol
→ CC(C)C(=O)CCCNCl: activation energy 94.6 ± 0.7 kcal/mol, ΔE 9.7 ± 0.7 kcal/mol
→ CC(C)[C]O.CC/C=N\Cl: activation energy 98.3 ± 0.7 kcal/mol, ΔE 82.1 ± 0.7 kcal/mol
# FC1(S)CC1=S.SC1CN1CCl
→ C[C@@](F)(S)C(=S)S[C@H]1CN1CCl: activation energy 39.3 ± 2.2 kcal/mol, ΔE -52.4 ± 0.8 kcal/mol
# C=CN(CO)/C(S)=C(\F)Cl
→ C/C=[N+](CO)\C([S-])=C(/F)Cl: activation energy 21.1 ± 0.7 kcal/mol, ΔE 4.8 ± 0.7 kcal/mol  ([1,5] hydrogen shift)
→ C=C/N=C(/S)C(F)Cl.C=O: activation energy 50.0 ± 0.7 kcal/mol, ΔE 12.0 ± 0.7 kcal/mol  (loss of formaldehyde)
→ C=CN/C(S)=C(\F)Cl.C=O: activation energy 51.4 ± 0.7 kcal/mol, ΔE 19.4 ± 0.7 kcal/mol  (loss of formaldehyde)
→ C/C=N\C(S)=C(/F)Cl.C=O: activation energy 52.5 ± 0.7 kcal/mol, ΔE 14.7 ± 0.7 kcal/mol  (loss of formaldehyde)
# O=C(C(=S)Cl)C1=NN[C]1
→ N#CC(=O)C(=S)Cl.[C-]#[NH+]: activation energy 14.0 ± 2.1 kcal/mol, ΔE -75.1 ± 0.6 kcal/mol  (retro-[2+2] cycloaddition)
# ClC1=C2CSC2CC1
→ ClC12CCC=C1CS2: activation energy 32.3 ± 2.1 kcal/mol, ΔE -0.1 ± 0.6 kcal/mol  ([1,3] shift of a group)
→ C=C1C(Cl)=CCC1S: activation energy 40.3 ± 2.1 kcal/mol, ΔE -8.9 ± 0.6 kcal/mol
→ C=C=C(Cl)CCC=S: activation energy 48.2 ± 0.6 kcal/mol, ΔE 25.0 ± 0.6 kcal/mol
→ SCC1=CCC=C1Cl: activation energy 55.6 ± 0.6 kcal/mol, ΔE -10.3 ± 0.6 kcal/mol
→ C=CC1(C(=C)Cl)CS1: activation energy 73.0 ± 2.1 kcal/mol, ΔE 10.6 ± 0.6 kcal/mol